Calculated reaction energies (gas phase, electronic energies; reactants and products apart; closed-shell steps only)

product, reaction energy (eV)

Start: COC1(C#N)CC(=O)C1
C=O.N=C=C1CC(=O)C1	1.62 ± 0.03  (loss of formaldehyde)
C=[O+][C-](C#N)CC(C)=O	1.57 ± 0.03
O=C1CC2([C]NCO2)C1	1.27 ± 0.03
COC(C)(C#N)C=C=O	0.04 ± 0.03
CC1(C#N)CC(=O)CO1	-0.99 ± 0.03
N#C[C@@]12C[C@@](O)(CO1)C2	0.19 ± 0.03

Start: C=CCC(=O)OC=C
C=CC=C=O.CC=O	1.01 ± 0.01  (loss of acetaldehyde)
C=CC=C=O.C=CO	1.41 ± 0.01
C=COC1C=CCO1	0.68 ± 0.01

Start: C=C(CCF)C(N)CC
C/C(=C/N)CCF.C=C	0.92 ± 0.03  (loss of ethylene)
C=C(/C=C/C)CCF.N	0.47 ± 0.03  (loss of ammonia)
CC[C@H]1N[C@]1(C)CCF	0.34 ± 0.03
C=CCCF.CCC=N	0.88 ± 0.03
C=C(C=N)CCF.CC	0.60 ± 0.03  (loss of ethane)

Start: N#CC#C/C=C/F
C#CC#CC#N.F	1.06 ± 0.02  (loss of hydrogen fluoride)
N=C=C=C=C=CF	1.78 ± 0.02  ([1,5] hydrogen shift)

Start: C=C(O)/N=C\P
C/C(O)=N\C=P	-0.62 ± 0.02  ([1,5] hydrogen shift)
OC1=NC(P)C1	-0.17 ± 0.02  (ring closure (ring of 4))
OC1=NCPC1	-1.42 ± 0.02
CC(=O)/N=C\P	-0.66 ± 0.02  ([1,3] hydrogen shift)

Start: CO[C@](C)(Cl)[C@@H]1CC[C@H]1C
CO/C(C)=C1\CCC1C.Cl	1.07 ± 0.03  (loss of hydrogen chloride)

Start: C=C(N)C(N)=S.OCCC(F)Br
C=C(N)[C@]([NH3+])([S-])OCC[C@@H](F)Br	0.68 ± 0.04  (addition)

Start: N=C/C(=C(\Br)SN)C1CCO1
N.N=C/C(C(=S)Br)=C1/CCO1	-0.24 ± 0.03  (loss of ammonia)
N=CC(/C=C/CO)=C(\Br)SN	-0.57 ± 0.03

Start: C=CC1=NN(C)C1
C=CC(=C)/N=N/C	-0.20 ± 0.02  (ring opening)
C=CC#N.C=NC	-0.66 ± 0.02  (retro-[2+2] cycloaddition)
C=CC1[CH-][N+](C)=N1	1.20 ± 0.02  ([1,2] hydrogen shift)
C=C=C1CN(C)N1	1.14 ± 0.02  ([1,3] hydrogen shift)

Start: N/N=C\c1ccncc1
N=N/C=C1/C=CN=CC1	1.29 ± 0.03  ([1,5] hydrogen shift)
N=[NH+][CH-]c1ccncc1	0.73 ± 0.03  ([1,2] hydrogen shift)
N=N/C=C1\C=CN=CC1	1.34 ± 0.03  ([1,5] hydrogen shift)

Start: C/C(C=O)=C(O)/C=C/C=O
CC1=COC(C=O)C=C1O	0.19 ± 0.02  (ring closure (ring of 6))
CC(=C=O)/C(O)=C\CC=O	0.41 ± 0.02  ([1,5] hydrogen shift)

Start: C[C@H]1O[C@](C)(N)N(C)[C@H]2O[C@@H]12
C[C@H]1O[C@](C)(N)N(C)CC1=O	-0.76 ± 0.03
CN[C@H]1O[C@H]1[C@@H](C)OC(C)=N	0.22 ± 0.03